Calculated reactions, lowest barriers found (electronic energies, gas phase; reactants and products apart; closed-shell steps only)

**C1=CCC=C1.CN(C)CF**

| product | reaction energy (kcal/mol) | barrier (kcal/mol) |
|---|---|---|
| CN(C)[C@H](F)[C@H]1C=CCC1 | -21.8 ± 0.7 | 55.7 ± 2.1 |
| CN(C)[C@H](F)[C@@H]1C=CCC1 | -19.6 ± 0.7 | 57.4 ± 0.7 |
| CN(CF)CC1C=CCC1 | -17.8 ± 0.7 | 60.3 ± 0.7 |

---

**CC(=O)OC(=O)CO.P**

| product | reaction energy (kcal/mol) | barrier (kcal/mol) |
|---|---|---|
| CC(O)(P)OC(=O)CO | -4.5 ± 0.6 | 47.3 ± 0.6 |

---

**C[BH-](C)/[N+](C)=C\C=O**

| product | reaction energy (kcal/mol) | barrier (kcal/mol) |
|---|---|---|
| CB(C)N(C)C1CO1 | -17.2 ± 0.6 | 19.8 ± 0.6 |
| CB(C)N(C)/C=C\O | -31.2 ± 0.6 | 25.3 ± 0.6 |
| C[N+]1=CC(O)[B-]1(C)C | -6.1 ± 0.6 | 58.7 ± 0.6 |
| C[BH-](C)[N+](C)=C=CO | 24.4 ± 0.6 | 68.3 ± 0.6 |

---

**OC[C@H]1CNO[C@@H]1O**

| product | reaction energy (kcal/mol) | barrier (kcal/mol) |
|---|---|---|
| O=CC(CO)CNO | 9.6 ± 0.6 | 43.7 ± 0.6 |
| O.OCC1=CONC1 | 20.0 ± 0.6 | 67.1 ± 0.6 |
| C=C1CNOC1O.O | 13.8 ± 0.6 | 73.0 ± 0.6 |
| O=CONCCCO | -1.8 ± 0.6 | 88.8 ± 0.6 |
| C=NO.O/C=C/CO | 28.9 ± 0.6 | 112.0 ± 0.6 |

---

**C1NO[SiH2]1**

| product | reaction energy (kcal/mol) | barrier (kcal/mol) |
|---|---|---|
| C=[NH+][SiH2][O-] | -41.0 ± 0.3 | 22.0 ± 0.3 |

---

**NC(=O)CF.c1c[nH]cn1**

| product | reaction energy (kcal/mol) | barrier (kcal/mol) |
|---|---|---|
| NC(O)(CF)n1ccnc1 | 4.5 ± 0.7 | 41.1 ± 0.7 |
| N/C(=C\F)OC1NC=CN1 | 38.1 ± 0.7 | 46.1 ± 0.7 |
| N[C@]1(CF)O[C@@H]2C=N[C@H]1N2 | 29.5 ± 0.7 | 46.1 ± 0.7 |
| N=C(CF)OC1CNC=N1 | 16.5 ± 0.7 | 50.0 ± 0.7 |
| N=C(CF)OC1CN=CN1 | 12.6 ± 0.7 | 56.9 ± 0.7 |

---

**O=[N+]([O-])CF**

| product | reaction energy (kcal/mol) | barrier (kcal/mol) |
|---|---|---|
| O=NOCF | -5.9 ± 0.3 | 63.7 ± 0.3 |
| [O-]/[N+](O)=C\F | 17.4 ± 0.3 | 66.0 ± 0.3 |

---

**C=C1CC1(C)F.S=C1C=C(Br)N1**

| product | reaction energy (kcal/mol) | barrier (kcal/mol) |
|---|---|---|
| C[C@]1(F)C[C@]12CSC1=C[C@@]2(Br)N1 | -10.2 ± 0.8 | 25.8 ± 0.9 |

---

**C=COC.CC(=O)OC(=O)CS(C)(=O)=O**

| product | reaction energy (kcal/mol) | barrier (kcal/mol) |
|---|---|---|
| COCCOS(C)(=O)=CC(=O)OC(C)=O | 21.8 ± 1.1 | 60.1 ± 1.1 |

---

**C1=CCC=C1.CF**

| product | reaction energy (kcal/mol) | barrier (kcal/mol) |
|---|---|---|
| FCC1C=CCC1 | -21.8 ± 0.5 | 57.5 ± 0.5 |
| C[C@H]1C=CC[C@H]1F | -24.4 ± 0.5 | 76.4 ± 0.5 |
| C[C@H]1CC=C[C@H]1F | -24.5 ± 0.5 | 78.3 ± 0.5 |
| C[C@H]1C=C[C@@H](F)C1 | -24.7 ± 0.5 | 81.5 ± 0.7 |
| FCC1CC=CC1 | -22.0 ± 0.5 | 91.8 ± 0.6 |

---

**C/C(N)=C(/C)C/C=C\O**

| product | reaction energy (kcal/mol) | barrier (kcal/mol) |
|---|---|---|
| C[C@H](N)[C@]1(C)CC=CO1 | -7.3 ± 0.7 | 54.9 ± 0.6 |
| C/C(N)=C(/C)CCC=O | -5.9 ± 0.6 | 67.2 ± 0.6 |
| CC(=N)[C@]1(C)C[C@@H]1CO | 7.5 ± 0.6 | 69.5 ± 0.7 |

---

**C=C(C)C(=C=CF)OCO**

| product | reaction energy (kcal/mol) | barrier (kcal/mol) |
|---|---|---|
| C=C(C)C(=O)/C=C/F.C=O | -10.6 ± 0.7 | 24.8 ± 0.7 |
| CC1=C(OCO)/C(=C\F)C1 | -6.0 ± 0.7 | 35.0 ± 0.7 |
| C=C(C)C#CCF.O=CO | -9.1 ± 0.7 | 49.1 ± 0.7 |
| C=C(C)C(O)=C=CF.C=O | 14.9 ± 0.7 | 50.2 ± 0.7 |
| C#C/C(OCO)=C(/C)CF | 2.2 ± 0.7 | 58.6 ± 0.7 |
| C=O.CC1(C)C(=O)/C1=C\F | 23.3 ± 0.7 | 58.8 ± 0.7 |